Calculated start, saddle point and product (gas phase, no zero-point energy; machine-learned potential, ±0.7 kcal/mol)

CCCC(Cl)O/C(Cl)=N/C → CC/C=C/Cl.CNC(=O)Cl

21
reactant, positions in Å
C 0.227 0.922 -2.647
C -0.682 0.769 -1.434
C -0.799 -0.666 -0.928
C 0.543 -1.262 -0.549
Cl 0.338 -2.873 0.191
O 1.371 -0.436 0.254
C 0.931 -0.014 1.450
Cl 2.205 0.928 2.190
N -0.185 -0.248 1.953
C -0.509 0.262 3.273
H 1.265 0.706 -2.399
H -0.077 0.249 -3.450
H 0.190 1.939 -3.034
H -0.328 1.411 -0.625
H -1.686 1.114 -1.683
H -1.467 -0.721 -0.075
H -1.201 -1.308 -1.714
H 1.160 -1.430 -1.424
H -0.350 1.339 3.334
H -1.551 0.043 3.482
H 0.110 -0.218 4.031

21
transition state, 41.5 kcal/mol above the reactant
C -0.088 0.804 -2.687
C -0.370 0.695 -1.192
C -0.394 -0.737 -0.686
C 0.831 -1.429 -0.697
Cl 0.843 -3.134 -0.750
O 1.649 -1.188 1.107
C 1.002 -0.387 1.813
Cl 1.948 0.943 2.565
N -0.289 -0.411 1.941
C -0.998 0.659 2.622
H 0.897 0.405 -2.928
H -0.823 0.243 -3.263
H -0.117 1.841 -3.018
H 0.383 1.257 -0.632
H -1.330 1.159 -0.961
H -0.575 -0.664 0.565
H -1.243 -1.347 -0.982
H 1.750 -0.983 -1.042
H -0.765 1.643 2.213
H -2.065 0.471 2.527
H -0.739 0.662 3.680

21
product, -6.9 kcal/mol relative to the reactant
C 0.013 0.751 -3.013
C 0.053 0.398 -1.528
C -0.444 -0.991 -1.271
C 0.319 -1.939 -0.729
Cl -0.254 -3.545 -0.443
O 2.131 0.180 1.229
C 1.249 0.556 1.948
Cl 1.535 1.849 3.137
N -0.013 0.105 1.972
C -1.098 0.572 2.813
H 0.649 0.078 -3.585
H -1.000 0.673 -3.406
H 0.359 1.770 -3.176
H 1.065 0.500 -1.138
H -0.572 1.105 -0.975
H -0.206 -0.587 1.263
H -1.462 -1.232 -1.558
H 1.340 -1.775 -0.418
H -1.325 1.619 2.629
H -1.973 -0.027 2.576
H -0.862 0.443 3.866

Bond lengths, start to saddle to product (Å; atoms in order): C3–H16 1.09, 1.27, 2.58; C4–O6 1.42, 2.00, 3.41; N9–H16 2.45, 1.43, 1.01